Isomers, calculated energies in kJ/mol (electronic energies, gas phase; best shapes found; from a machine-learned potential)

isomer,energy
CCN1C[C@H](C)[C@@H](C)[C@H]1O,0
CC[C@]1(C)CCN(C)[C@H]1O,10 ± 3
C/C=C(\C)C(O)N(C)CC,90 ± 3
CCN(C)[C@H]1O[C@@]1(C)CC,116 ± 3

isomer,energy
CC1(CO)OC=C(Br)S1,0
C[C@]1(C=O)O[C@H]1[C@H](S)Br,49 ± 3
C/C(=C/O)O/C=C(\S)Br,70 ± 3
CC(C=[OH+])O/C=C(\[S-])Br,219 ± 9

isomer,energy
C[Si](C)(C)C/C=C/C=O,0
C[Si](C)(C)C/C=C\C=O,8 ± 3
C[Si](C)(C)CC=C=CO,113 ± 3

isomer,energy
C=C(F)C(=C)C(C)F,0
C=C1[C@H](F)C[C@@]1(C)F,25 ± 2
CC(F)C1=C(F)CC1,33 ± 2
C=C(F)[C@]1(C)C[C@H]1F,47 ± 2

isomer,energy
C[C@@]1(Cl)C=CC[C@]1(C)N,0
CC(=N)CC/C=C(\C)Cl,49 ± 3
CC(=N)C/C=C\C(C)Cl,53 ± 3
C=CCC(C)(Cl)C(C)=N,55 ± 3
C[C@@]1(Cl)C[C@H]2C[C@]1(C)N2,58 ± 3

isomer,energy
CS/C=C\C(=O)CC(N)=O,0
CS(=O)/C=C\C=C\C(N)=O,119 ± 3
CS(=O)C=C=CCC(N)=O,158 ± 3
C[S+](O)C=C=[C-]CC(N)=O,253 ± 3
C[S+]1C=C2[CH-]CC(N)(O2)O1,384 ± 3

isomer,energy
CCC/C(CO)=C(\F)CN,0
CCC[C@H](CO)[C@@]1(F)CN1,32 ± 3
CCC[C@]1([C@H](F)CN)CO1,45 ± 3
CCC[C@]1(CO)[C@@H](F)[C@H]1N,54 ± 3

isomer,energy
CC(=N)P1CCC1(C)Cl,0
C=C(N)P1CCC1(C)Cl,15 ± 3
C=C(Cl)CC/P=C(/C)N,17 ± 3

isomer,energy
C[C@@]1(C=O)C[C@]1(C)Cl,0
C[C@]1(Cl)C[C@]12C[C@@H]2O,108 ± 2
C[C@H](O)C1=C[C@]1(C)Cl,125 ± 2

isomer,energy
B1C=CCC=C1,0
C=C1BC=CC1,32 ± 2
B1=CCC=CC1,150 ± 2
C1=CB2CC2C1,154 ± 2
B1=CC=CCC1,154 ± 2
B1=CCCC=C1,172 ± 2